Lowest calculated barriers found (gas phase, electronic energies; reactants and products apart; closed-shell steps only)

C=C=C1CC12CC2

| product | reaction energy (kJ/mol) | barrier (kJ/mol) |
|---|---|---|
| CC#CCC1=CC1 | 0 ± 1 | 201 ± 1 |
| C#CC1=C(CC)C1 | -13 ± 1 | 291 ± 8 |
| C=C=CCC1=CC1 | 11 ± 1 | 307 ± 8 |

* * *

CCC(O)(O)C(C)(C)O

| product | reaction energy (kJ/mol) | barrier (kJ/mol) |
|---|---|---|
| CCC(=O)C(C)(C)O.O | 27 ± 2 | 188 ± 2 |
| C=C(C)C(O)(O)CC.O | 69 ± 2 | 289 ± 2 |
| CC.CC(C)(O)C(=O)O | -5 ± 2 | 328 ± 2 |
| CC(C)O.CCC(=O)O | 4 ± 2 | 353 ± 2 |
| C.CCC(O)(O)C(C)=O | 35 ± 2 | 359 ± 2 |
| C=C(C)O.CCC(O)O | 103 ± 2 | 460 ± 2 |

* * *

C/C=C1/CCC1(C)SF

| product | reaction energy (kJ/mol) | barrier (kJ/mol) |
|---|---|---|
| C/C=C1/CC=C1C.FS | 129 ± 3 | 224 ± 3 |
| C=C1CC/C1=C/C.FS | 131 ± 3 | 229 ± 3 |

* * *

C#CN1OC1N.CNP(C)C

| product | reaction energy (kJ/mol) | barrier (kJ/mol) |
|---|---|---|
| C[NH+]([CH-]C#N)P(C)C.NC=O | -229 ± 3 | 21 ± 3 |

* * *

C=C1/C(=C/C)N=CCC1O

| product | reaction energy (kJ/mol) | barrier (kJ/mol) |
|---|---|---|
| C/C=C1\N=CCC(=O)C1C | -56 ± 3 | 272 ± 3 |
| C=C1C(CC)=NC=CC1O | 3 ± 3 | 282 ± 3 |
| C=CC(=C/C)/N=C\CC=O | 59 ± 3 | 389 ± 3 |

* * *

C=NO/C(Br)=C(/C)CCN

| product | reaction energy (kJ/mol) | barrier (kJ/mol) |
|---|---|---|
| C#N.CC(CCN)C(=O)Br | -193 ± 3 | 66 ± 3 |
| C=NC(C)(CCN)C(=O)Br | -191 ± 3 | 85 ± 9 |
| C=N.C=NOC(Br)C(=C)C | 89 ± 3 | 224 ± 3 |

* * *

C=CN(N)C(C)(O)NC

| product | reaction energy (kJ/mol) | barrier (kJ/mol) |
|---|---|---|
| C=CN(N)C(C)=O.CN | -6 ± 3 | 148 ± 3 |
| C/C=N\N.CNC(C)=O | -51 ± 3 | 148 ± 3 |
| C=CNN.CNC(C)=O | -13 ± 3 | 156 ± 3 |
| C/C=N\N.C/N=C(\C)O | 5 ± 3 | 159 ± 3 |
| C=CN(N)/C(C)=N\C.O | 57 ± 3 | 200 ± 3 |
| C.C=CN(N)C(=O)NC | -43 ± 3 | 302 ± 3 |

* * *

CSC(=O)CS.ON1C=CN1

| product | reaction energy (kJ/mol) | barrier (kJ/mol) |
|---|---|---|
| CS/C(=C/S)OC1CNN1O | -31 ± 3 | 163 ± 3 |